Partners for O=C(F)CCCl: lowest computed barriers found (electronic energies, gas phase; reactants and products apart; from a machine-learned potential, ±2 kJ/mol)

methylborane: CBF.O=CCCCl, barrier 59 kJ/mol, ΔE -152 kJ/mol
formonitrile oxide: O/N=C\F.O=C=CCCl, barrier 223 kJ/mol, ΔE 44 kJ/mol
hydrogen fluoride: OC(F)(F)CCCl, barrier 164 kJ/mol, ΔE -19 kJ/mol
hydroxylamine: F.O=C(CCCl)[NH2+][O-], barrier 65 kJ/mol, ΔE 103 kJ/mol
dimethylborane: CB(C)OC(F)CCCl, barrier 40 kJ/mol, ΔE -186 kJ/mol
formic acid: O=COC(O)(F)CCCl, barrier 64 kJ/mol, ΔE -8 kJ/mol